Computed reactions and their energies (gas phase, electronic energies; ±2 kJ/mol)

{"reactant": "C=C/C(F)=C\\C=O", "reactions_kj_mol": [{"product": "FC1=CCOC=C1", "reaction_energy": 1, "type": "ring closure (ring of 6)"}, {"product": "C/C=C(/F)C=C=O", "reaction_energy": 4, "type": "[1,5] hydrogen shift"}, {"product": "C=C=C(F)/C=C\\O", "reaction_energy": 99, "type": "[1,5] hydrogen shift"}, {"product": "F[C@@]12C=CO[C@@H]1C2", "reaction_energy": 60}, {"product": "O/C=C\\C1(F)C=C1", "reaction_energy": 153}, {"product": "C=CC(F)=C=CO", "reaction_energy": 108, "type": "[1,3] hydrogen shift"}, {"product": "C=C1OC=CC1F", "reaction_energy": 7}]}